Isomers, calculated energies in kcal/mol (electronic energies, gas phase; best shapes found)

| isomer | energy |
|---|---|
| C=C(Br)C(O)=P | 0.0 |
| C=C(O)C(=P)Br | 1.7 ± 0.4 |
| OC1(Br)CC1=P | 22.0 ± 0.4 |
| O[C@@]12C[C@@]1(Br)P2 | 25.9 ± 0.4 |

| isomer | energy |
|---|---|
| CC1=CCSC1 | 0.0 |
| CC(C)=CC=S | 11.8 ± 0.4 |
| C=C(C)/C=C/S | 15.3 ± 0.4 |
| C=C(C)C1CS1 | 16.7 ± 0.4 |
| C=C(C)CC=S | 19.0 ± 0.4 |
| C=[S+][CH-]C(=C)C | 48.6 ± 0.4 |

| isomer | energy |
|---|---|
| CC(C)=C/N=C(\C)F | 0.0 |
| CC1(C)C=NC1(C)F | 11.3 ± 0.6 |
| C=C(C)[CH-]/[NH+]=C(\C)F | 41.7 ± 0.6 |

| isomer | energy |
|---|---|
| C=CC1=NSB(CCN)C1 | 0.0 |
| CC1C2=[NH+]CC[B-]3(C2)SN13 | 22.0 ± 0.7 |
| C=CC12CB(CCN1)SN2 | 29.7 ± 0.7 |
| C[C@@H]1N2CCB3C[C@@]12NS3 | 40.6 ± 0.7 |
| C=CC1=[NH+]CCB(S[NH-])C1 | 42.9 ± 2.1 |

| isomer | energy |
|---|---|
| C=C/C=C(CO)\C(Cl)=N\C | 0.0 |
| C=C(/C=C/CO)/C(Cl)=N/C | 1.8 ± 0.7 |
| CN1[C@@]2(Cl)CC=C[C@@]12CO | 9.6 ± 0.7 |
| CN=C=C(/C=C\CCl)CO | 13.2 ± 0.7 |

| isomer | energy |
|---|---|
| C[C@@H]1SO[C@@H](N)S1 | 0.0 |
| NC1OSCCS1 | 2.4 ± 0.5 |
| NC(O)SCC=S | 2.7 ± 0.5 |
| N=COSCCS | 11.4 ± 0.5 |

| isomer | energy |
|---|---|
| C[C@]1(N)OCC[C@H]1N | 0.0 |
| C[C@H](N)[C@H](N)CC=O | 4.7 ± 0.6 |
| C[C@@H]1NOCC[C@H]1N | 37.6 ± 0.6 |
| C=C[C@@H](N)[C@H](C)NO | 50.4 ± 0.6 |

| isomer | energy |
|---|---|
| COC(=O)/C=C\S | 0.0 |
| COC(=O)C1CS1 | 2.9 ± 0.5 |
| C=C(S)C(=O)OC | 3.4 ± 0.5 |
| C=CSC(=O)OC | 4.8 ± 0.5 |
| CO/C(O)=C1\CS1 | 39.2 ± 0.5 |

| isomer | energy |
|---|---|
| C1CC1C1CS1 | 0.0 |
| C=C(S)C1CC1 | 1.7 ± 0.4 |
| S/C=C\C1CC1 | 2.4 ± 0.4 |
| S/C=C/C1CC1 | 2.7 ± 0.4 |
| SCC=C1CC1 | 13.6 ± 0.4 |

| isomer | energy |
|---|---|
| N[C@@H]1C[C@H](O)O/C1=N\F | 0.0 |
| NC(CC=O)/C(O)=N/F | 3.5 ± 0.6 |
| NC(CC=O)C(=O)NF | 3.9 ± 0.6 |
| CC(N)/C(=N/F)OC=O | 5.5 ± 0.6 |
| NC1=C(NF)OC(O)C1 | 14.8 ± 0.7 |
| NC(/C=C/O)C(=O)NF | 15.2 ± 0.6 |
| CC(O)O/C(C=N)=N\F | 18.8 ± 0.6 |
| O[C@H]1C[C@H]2N[C@@]2(NF)O1 | 27.6 ± 0.6 |